Isomers, calculated energies in kcal/mol (electronic energies, gas phase; best shapes found; ±0.6 kcal/mol)

isomer,energy
C=C/N=C(\C#CS)C(=C)CC,0.0
C=CN1C/C(=C\C)C1=C=CS,13.2
CCC1=C=C=C(S)C/C=N/C1,13.6
C=CN1CC(CC)=C1C#CS,18.1

isomer,energy
CC(S)c1c[nH]cn1,0.0
CC(S)C1=CC(=N)N1,43.7
CC(S)C1=NCN[C]1,50.5
C[C@@H]1S/C1=N\[C@@H]1CN1,54.2
C[C@H](S)C1=N[C@H]2N[C@@H]12,71.3
C[C@H](S)[C@@]12C=N[C@@H]1N2,73.4